Calculated reactions, lowest barriers found (gas phase, no zero-point energy; reactants and products apart; closed-shell steps only; machine-learned potential)

**CN[C@H](N)[C@@](O)(F)/C=C/P**
  CNC(N)C(=O)/C=C/P.F   Ea = 45.5 ± 0.7 kcal/mol, reaction energy 11.1 ± 0.7 kcal/mol  (loss of hydrogen fluoride)
  CN[C@H](N)[C@@](O)(F)[C@@H]1CP1   Ea = 50.4 ± 2.1 kcal/mol, reaction energy -6.1 ± 0.7 kcal/mol
  CN.N=CC(O)(F)/C=C/P   Ea = 50.7 ± 0.7 kcal/mol, reaction energy 22.2 ± 0.7 kcal/mol  (loss of methylamine)
  CNC(N)C(O)=C=CP.F   Ea = 55.0 ± 0.7 kcal/mol, reaction energy 33.9 ± 0.7 kcal/mol  (loss of hydrogen fluoride)
  C/N=C/C(O)(F)/C=C/P.N   Ea = 55.4 ± 0.7 kcal/mol, reaction energy 14.9 ± 0.7 kcal/mol  (loss of ammonia)
  CN[C@@H]1N[C@@H](CP)[C@]1(O)F   Ea = 74.5 ± 0.7 kcal/mol, reaction energy 11.3 ± 0.7 kcal/mol
**FC1=CC=C=C(Br)O1**
  O=C(F)/C=C\C#CBr   Ea = 3.8 ± 0.6 kcal/mol, reaction energy -33.1 ± 0.6 kcal/mol  (ring opening)
  FC12C=CC1=C(Br)O2   Ea = 51.6 ± 0.6 kcal/mol, reaction energy 26.1 ± 0.6 kcal/mol  (ring closure (ring of 4))
  FC1(Br)C=CC#CO1   Ea = 54.6 ± 0.6 kcal/mol, reaction energy 30.7 ± 0.6 kcal/mol  ([1,5] shift of a group)
  F[C@]12OC(Br)=C3[C@H]1[C@@H]32   Ea = 66.6 ± 0.6 kcal/mol, reaction energy 51.5 ± 0.6 kcal/mol
**ClC1CCCO1**
  C1=COCC1.Cl   Ea = 38.8 ± 0.4 kcal/mol, reaction energy 20.8 ± 0.4 kcal/mol  (loss of hydrogen chloride)
  ClC1CCOC1   Ea = 66.7 ± 0.5 kcal/mol, reaction energy 5.6 ± 0.4 kcal/mol
  O=CCCCCl   Ea = 68.2 ± 0.4 kcal/mol, reaction energy 1.3 ± 0.4 kcal/mol
  CC(Cl)CC=O   Ea = 80.0 ± 0.5 kcal/mol, reaction energy 0.3 ± 0.4 kcal/mol
  C=CCC(O)Cl   Ea = 84.6 ± 0.4 kcal/mol, reaction energy 9.0 ± 0.4 kcal/mol
  OCC/C=C\Cl   Ea = 89.2 ± 0.4 kcal/mol, reaction energy 14.4 ± 0.4 kcal/mol
  OCC/C=C/Cl   Ea = 89.4 ± 0.4 kcal/mol, reaction energy 14.4 ± 0.4 kcal/mol
**CP(C)C1CCCO1**
  CP(C)/C=C/CCO   Ea = 79.1 ± 0.6 kcal/mol, reaction energy 7.2 ± 0.6 kcal/mol
  C=CCC(O)P(C)C   Ea = 84.1 ± 0.6 kcal/mol, reaction energy 8.8 ± 0.6 kcal/mol
  CP(C)/C=C\CCO   Ea = 84.5 ± 0.6 kcal/mol, reaction energy 9.3 ± 0.6 kcal/mol
  CP1CCCCC1O   Ea = 95.0 ± 2.1 kcal/mol, reaction energy -10.0 ± 0.6 kcal/mol
**C#CC(O)NS.OC(=S)Br**
  C=C(SC(=O)Br)C(O)NS   Ea = 21.0 ± 0.7 kcal/mol, reaction energy -49.5 ± 0.7 kcal/mol  (addition)
  C#C[C@H](O)N(S)[C@@](O)(S)Br   Ea = 27.2 ± 0.7 kcal/mol, reaction energy -8.5 ± 0.7 kcal/mol  (addition)
**C/C(S)=N\C1(C(C)(F)S)CC1**
  CC(=S)C1(/N=C(\C)S)CC1.F   Ea = 45.2 ± 0.8 kcal/mol, reaction energy 8.2 ± 0.8 kcal/mol  (loss of hydrogen fluoride)
  C.CC(F)(S)C1(N=C=S)CC1   Ea = 80.5 ± 0.8 kcal/mol, reaction energy 0.8 ± 0.8 kcal/mol  (loss of methane)
**C=C(C)/C=C(\C)SC(=O)CC**
  C=C(C=C(C)C)SC(=O)CC   Ea = 38.9 ± 0.8 kcal/mol, reaction energy 0.0 ± 0.8 kcal/mol  ([1,5] hydrogen shift)
  CCC(=O)C/C(C)=C/C(C)=S   Ea = 67.8 ± 0.8 kcal/mol, reaction energy 1.8 ± 0.8 kcal/mol  ([1,5] shift of a group)
  CCC(=O)[SH+][C-]1C=C(C)CC1   Ea = 97.8 ± 2.1 kcal/mol, reaction energy 47.6 ± 0.8 kcal/mol
**O=C=C1C=C2CSC(ON2)O1**
  N=C(C=C=O)CSC=O.[C-]#[O+]   Ea = 12.5 ± 0.8 kcal/mol, reaction energy -84.7 ± 0.8 kcal/mol  (loss of carbon monoxide)
  O=CSCC1=CC(=O)C(=O)N1   Ea = 24.5 ± 2.1 kcal/mol, reaction energy -113.4 ± 0.8 kcal/mol
  O=C=C1O[C@H]2ON3[C@@H]1[C@H]3CS2   Ea = 57.9 ± 0.9 kcal/mol, reaction energy -12.2 ± 0.8 kcal/mol
  OC1=C2O[C@H]3ON=C(CS3)[C@@H]12   Ea = 57.9 ± 0.8 kcal/mol, reaction energy 38.2 ± 0.8 kcal/mol
**C#CCC1CCCO1**
  C1=COCC1.C=C=C   Ea = 58.3 ± 0.3 kcal/mol, reaction energy 23.5 ± 0.3 kcal/mol
  C#C/C=C\CCCO   Ea = 62.3 ± 0.3 kcal/mol, reaction energy 8.4 ± 0.3 kcal/mol
  C#C/C=C/CCCO   Ea = 63.0 ± 0.3 kcal/mol, reaction energy 9.0 ± 0.3 kcal/mol
  C1=C2CC2CCCO1   Ea = 69.1 ± 0.4 kcal/mol, reaction energy 7.5 ± 0.3 kcal/mol
  C#CCC(O)CC=C   Ea = 85.3 ± 0.3 kcal/mol, reaction energy 8.2 ± 0.3 kcal/mol
  C#CC/C=C/CCO   Ea = 85.4 ± 0.3 kcal/mol, reaction energy 10.7 ± 0.3 kcal/mol
  C#CCCCCC=O   Ea = 90.2 ± 2.0 kcal/mol, reaction energy -0.4 ± 0.3 kcal/mol
**CCOCOCCCS**
  C=C.OCOCCCS   Ea = 75.3 ± 0.6 kcal/mol, reaction energy 17.3 ± 0.6 kcal/mol  (loss of ethylene)
  C=CCOCOCC.S   Ea = 81.7 ± 0.6 kcal/mol, reaction energy 24.7 ± 0.6 kcal/mol  (loss of hydrogen sulfide)
  C=O.CC=O.CCCS   Ea = 92.7 ± 0.6 kcal/mol, reaction energy 20.0 ± 0.6 kcal/mol
  C=S.CCOCOCC   Ea = 93.8 ± 2.1 kcal/mol, reaction energy 26.9 ± 0.6 kcal/mol
**O=C1OC[C@H]2[C@@H]1[C@]2(O)Br**
  O=C(Br)C1C=C(O)OC1   Ea = 45.9 ± 0.7 kcal/mol, reaction energy -4.6 ± 0.6 kcal/mol
**C=C(F)N(C)C(C)F**
  [CH2-]/[N+](=C(\C)F)C(C)F   Ea = 57.8 ± 0.6 kcal/mol, reaction energy 38.0 ± 0.6 kcal/mol  ([1,4] hydrogen shift)
  C#CN(C)C(C)F.F   Ea = 58.0 ± 0.6 kcal/mol, reaction energy 32.6 ± 0.6 kcal/mol  (loss of hydrogen fluoride)
  C/C(F)=[N+](/C)[C-](C)F   Ea = 58.1 ± 0.6 kcal/mol, reaction energy 44.7 ± 0.7 kcal/mol  ([1,4] hydrogen shift)
  C/N=C(/C)F.C=CF   Ea = 63.8 ± 0.6 kcal/mol, reaction energy 17.3 ± 0.6 kcal/mol
  C=C(F)NC.C=CF   Ea = 82.5 ± 0.6 kcal/mol, reaction energy 26.5 ± 0.6 kcal/mol
  C=C=NC(C)F.CF   Ea = 98.2 ± 0.6 kcal/mol, reaction energy 27.9 ± 0.6 kcal/mol  (loss of fluoromethane)
  C/N=C(\C)F.C=CF   Ea = 111.6 ± 2.1 kcal/mol, reaction energy 18.3 ± 0.6 kcal/mol